Substituent effects on [R]C=CC(=O)OC with phosphine (addition), computed (gas phase, no zero-point energy; relative to separate molecules; lowest routes found; from a machine-learned potential)

R = methylthio: COC(=O)/C=C/SC.P → COC(=O)C(P)CSC

barrier, kJ/mol
COC(=O)/C=C/P(C)C.P → COC(=O)C(P)CP(C)C: 176 ± 9
COC(=O)/C=C/B(O)O.P → COC(=O)C(P)CB(O)O: 179 ± 3
CC/C=C/C(=O)OC.P → CCCC(P)C(=O)OC: 189 ± 3
COC(=O)/C=C/C1CCC1.P → COC(=O)C(P)CC1CCC1: 192 ± 9
COC(=O)/C=C/SC.P → COC(=O)C(P)CSC: 194 ± 3
COC(=O)/C=C/c1ccc(Cl)cc1.P → COC(=O)C(P)Cc1ccc(Cl)cc1: 196 ± 4
COC(=O)/C=C/c1ccncc1.P → COC(=O)C(P)Cc1ccncc1: 198 ± 4
COC(=O)/C=C/c1ccco1.P → COC(=O)C(P)Cc1ccco1: 211 ± 4